Computed reactions and their energies (gas phase, no zero-point energy; reactants and products apart; closed-shell steps only)

C[SiH2]CC=S.O=C/C=C/CF

| product | reaction energy (kJ/mol) |
|---|---|
| C[SiH2]C[C@@H]1OC=C[C@@H](CF)S1 | -108 ± 3 |
| C[SiH2]/C=C/SC(CF)CC=O | -80 ± 3 |
| C[SiH2]/C=C/S.O/C=C\C=C/F | 29 ± 3 |
| C[Si@@H](CC=S)[C@H](/C=C\O)CF | -94 ± 3 |


Cl.O=S=O

| product | reaction energy (kJ/mol) |
|---|---|
| O=S(O)Cl | 12 ± 1 |
| O=[SH]OCl | 269 ± 1 |


C=C(PC)[C@@H](CC)[C@H](P)OC

| product | reaction energy (kJ/mol) |
|---|---|
| C=C(PC)C(C=P)CC.CO | 57 ± 3 |


CN1CCSC=N1

| product | reaction energy (kJ/mol) |
|---|---|
| C/N=N/C=S.C=C | 196 ± 2 |
| [C-]#[N+]N(C)CCS | 138 ± 2 |
| C=NCCSC=N | -6 ± 2 |
| CN1CCS[C]N1 | 133 ± 2 |
| C=CN(C)NC=S | 61 ± 2 |
| C=NN(C)CC=S | 110 ± 2 |


CC1(C)CS/C(=C\Cl)O1

| product | reaction energy (kJ/mol) |
|---|---|
| C=C(C)CSC(=O)CCl | -1 ± 3 |
| C=C(C)CS/C(O)=C\Cl | 76 ± 3 |
| CC1(C)CSC(Cl)=CO1 | 7 ± 3 |


C=CC(=C)P(O)C#CCCl

| product | reaction energy (kJ/mol) |
|---|---|
| C=C=CCC(=C=PO)CCl | 45 ± 3 |
| C=CC1=P(O)=C=C(CCl)C1 | 139 ± 9 |
| C#CC=C.OP=C=CCCl | 156 ± 3 |
| C#CCCl.C=CC(=C)P=O | 99 ± 3 |
| C=CC=C.O=PC#CCCl | 90 ± 3 |


C=C1C/C1=C/C.CCN1NS1

| product | reaction energy (kJ/mol) |
|---|---|
| C/C=C1/CC1(C)N1SN1CC | -137 ± 3 |
| C=C1CC1(CC)N1SN1CC | -129 ± 3 |
| C=C1C[C@@H]1[C@H](C)N1SN1CC | -127 ± 3 |


C=CCC(C)(C)C(C)C

| product | reaction energy (kJ/mol) |
|---|---|
| C=CC.CC(C)=C(C)C | 85 ± 2 |
| C=C(C)C(C)C.C=CC | 87 ± 2 |
| CC1(C)CCCC1(C)C | -75 ± 2 |
| CC(C)C1(C)CCCC1 | -68 ± 2 |


CC1=CC(C)C1.SN1CCNS1

| product | reaction energy (kJ/mol) |
|---|---|
| C[C@H]1C[C@](C)(SN2CCNS2)C1 | -127 ± 4 |
| C[C@@H]1C[C@H](C)[C@H]1SN1CCNS1 | -125 ± 4 |


CC1(C(Cl)Br)CC1

| product | reaction energy (kJ/mol) |
|---|---|
| C/C(=C/Cl)CCBr | -34 ± 2 |
| BrC1CC12CC2.Cl | 140 ± 2 |
| C[C@@]1(CCl)C[C@@H]1Br | 1 ± 2 |
| BrC=C1CC1.CCl | 154 ± 2 |


CC1(C)CN=CC1CN

| product | reaction energy (kJ/mol) |
|---|---|
| CC1(C)CN2C[C@@H]1[C@H]2N | 112 ± 3 |
| CC1(C)C=[NH+][CH-]C1CN | 156 ± 3 |
| C=NCC(CN)C(=C)C | 102 ± 3 |
| C=NCC(CN)=C(C)C | 97 ± 3 |
| C=NCC(C)(C)C1CN1 | 132 ± 3 |


CC(Cl)=C=C(S)BO

| product | reaction energy (kJ/mol) |
|---|---|
| CC#CC(=S)BO.Cl | 64 ± 2 |
| CC#CC(=[SH+])[BH-](O)Cl | 47 ± 2 |
| C/C(Cl)=C\C(=[SH+])B[O-] | 111 ± 2 |
| C/C(Cl)=C/C(=S)BO | -61 ± 2 |
| C/C(Cl)=C\C(=S)BO | -56 ± 2 |
| CC1=C(Cl)C1(S)BO | 86 ± 2 |
| CC(Cl)C1=[S+]C/1=[BH-]\O | 42 ± 2 |
| C=C(Cl)C#CBO.S | 80 ± 2 |